Isomers by computed energy, kcal/mol (gas phase, electronic energies; best shapes found; ±0.6 kcal/mol)

| isomer | energy |
|---|---|
| C/C=C\C(=O)NC | 0.0 |
| C/C=C\C(O)=N/C | 13.9 |
| CNC(C)C=C=O | 23.8 |
| CCC1C(=O)N1C | 32.3 |
| CC=C=C(O)NC | 40.2 |

| isomer | energy |
|---|---|
| C/C(C=O)=C(\N)CN | 0.0 |
| C/C(CO)=C(\N)C=N | 11.4 |
| CC1=C(N)CNOC1 | 40.5 |

| isomer | energy |
|---|---|
| C[C@@H]1CC(=O)[C@@H](C(=O)[SiH3])C1 | 0.0 |
| C=C(C)CC(=O)/C=C(\O)[SiH3] | 10.7 |
| C=C(C)C/C(O)=C/C(=O)[SiH3] | 14.1 |

| isomer | energy |
|---|---|
| COCC(=O)CC(=O)C(F)F | 0.0 |
| COCC(=O)/C=C(/O)C(F)F | 4.8 |
| COC/C(O)=C/C(O)=C(F)F | 19.2 |